Calculated reactions, lowest barriers found (gas phase, no zero-point energy; reactants and products apart; closed-shell steps only; machine-learned potential, ±0.03 eV)

**C[BH2-]C(Cl)C=[N+](C)C**
* CBC(Cl)CN(C)C, activation energy 0.29 eV, ΔE = -0.87 eV
* CBCC(Cl)N(C)C, activation energy 0.85 eV, ΔE = -1.11 eV
* B[C@H]([C@H](C)Cl)N(C)C, activation energy 1.81 eV, ΔE = -0.24 eV
**BC(C)(C)C(O)(F)C(Cl)=C=C**
* BC(C)(C)C(=O)C(Cl)=C=C.F, activation energy 1.73 eV, ΔE = 0.21 eV
* C=C=C(Cl)C1=[O+][BH2-]C1(C)C.F, activation energy 2.16 eV, ΔE = 0.31 eV
* BC(C)(C)C(=O)F.C=C=CCl, activation energy 3.51 eV, ΔE = 0.38 eV
**N=C1CN=C(CF)C1O**
* N[C@]12CN=C(CF)[C@H]1O2, activation energy 3.02 eV, ΔE = 0.56 eV
* N=C1CN[C@]2(CF)O[C@H]12, activation energy 3.19 eV, ΔE = 0.63 eV
* N=C1C=NC(CF)=C1.O, activation energy 3.30 eV, ΔE = 0.46 eV
* C=C1N=CC(=N)C1O.F, activation energy 3.85 eV, ΔE = 0.38 eV
* N=CC/N=C(\C=O)CF, activation energy 4.05 eV, ΔE = 0.83 eV
* C/N=C(/CF)C(O)C#N, activation energy 4.21 eV, ΔE = 0.41 eV
**C=CSN=O.NOCCCO**
* O=NSCCNOCCCO, activation energy 3.22 eV, ΔE = -0.90 eV